Calculated relative energies of isomers, kJ/mol (gas phase, electronic energies; best shapes found; from a machine-learned potential)

| isomer | energy |
|---|---|
| CC1CN=CN1 | 0 |
| NC1CC=NC1 | 22 ± 2 |
| C=CCNC=N | 61 ± 2 |
| C=CNCC=N | 97 ± 2 |
| NCC1CC=N1 | 118 ± 2 |
| C1N[C@@H]2C[C@H]1N2 | 127 ± 2 |
| [CH-]1[C@@H]2C[NH2+][C@H]1N2 | 420 ± 2 |

| isomer | energy |
|---|---|
| C[C@@H]1OCN[C@@]1(C)C=N | 0 |
| C[C@@H]1OCN2[C@@H](N)[C@@]12C | 39 ± 3 |
| C=N[C@@](C)(C=N)[C@H](C)O | 42 ± 3 |
| C=C(C=N)C(C)OCN | 62 ± 3 |

| isomer | energy |
|---|---|
| CCN(C)/C=C(/C)N | 0 |
| CCN(C)C(C)C=N | 19 ± 2 |
| CCN(C)[C@@H]1C[C@@H]1N | 64 ± 2 |
| CCN(C)[C@@H]1[CH-][C@@H]1[NH3+] | 318 ± 2 |

| isomer | energy |
|---|---|
| C[C@@H]1S[C@@]1(F)N(C)C1CC1 | 0 |
| C=CC(F)(S)N(C)C1CC1 | 22 ± 3 |
| C=CC(F)([S-])[NH+](C)C1CC1 | 92 ± 3 |

| isomer | energy |
|---|---|
| CC(=N)CNC(C)=S | 0 |
| CC1=NCC(C)NS1 | 48 ± 3 |
| C=C1NCC(C)NS1 | 93 ± 3 |
| C=C(NC)S/N=C\C | 132 ± 3 |
| C=C=NCC(C)[NH2+][S-] | 223 ± 3 |

| isomer | energy |
|---|---|
| O=CC(O)C(=O)O | 0 |
| O=CO/C(O)=C/O | 81 ± 1 |
| O=CC(O)(O)C=O | 82 ± 1 |
| O=CC(=O)C(O)O | 88 ± 1 |
| O=C[C@@]1(O)O[C@@H]1O | 138 ± 1 |